Calculated barriers (electronic energies, gas phase; ±0.6 kcal/mol)

Reactions of C=NC(O)(CS)CCl
  OC1(CCl)CSCN1   barrier 41 kcal/mol
  C=N.O=C(CS)CCl   barrier 46 kcal/mol
  C/N=C(/O)CCl.C=S   barrier 50 kcal/mol
  C=N/C(=C\S)CCl.O   barrier 67 kcal/mol  (loss of water)
  C=NC(=O)CS.CCl   barrier 91 kcal/mol  (loss of chloromethane)